Computed reactant, transition state and product (gas phase, electronic energies; from a machine-learned potential, ±0.03 eV)

NCN(OC(F)(F)F)C(=O)O → C=N.OC(O)=NOC(F)(F)F

16
reactant, positions in Å
O 0.348 -2.350 0.169
C 0.170 -1.340 -0.708
O -0.038 -1.482 -1.877
N 0.328 -0.125 -0.042
C -0.124 0.013 1.357
N -1.526 -0.132 1.598
O -0.224 0.913 -0.821
C 0.774 1.728 -1.273
F 1.656 1.090 -2.020
F 1.436 2.304 -0.271
F 0.185 2.664 -1.988
H 0.308 -3.157 -0.358
H 0.431 -0.730 1.919
H 0.201 1.002 1.664
H -1.854 -1.063 1.384
H -2.069 0.540 1.076

16
transition state, 1.59 eV above the reactant
O 1.041 -2.534 0.051
C 0.318 -1.512 -0.483
O -0.878 -1.714 -0.801
N 1.016 -0.387 -0.474
C -0.570 -0.021 1.646
N -1.542 0.136 0.829
O 0.177 0.589 -1.157
C 0.819 1.767 -1.138
F 1.998 1.753 -1.732
F 1.008 2.230 0.113
F 0.036 2.641 -1.765
H 0.463 -3.300 -0.018
H -0.197 -1.017 1.830
H -0.175 0.820 2.196
H -1.661 -0.641 0.113
H -1.852 1.070 0.602

16
product, +1.01 eV relative to the reactant
O 1.149 -3.037 -0.893
C 0.632 -1.813 -0.778
O -0.509 -1.783 -0.125
N 1.306 -0.863 -1.327
C -1.705 0.986 1.815
N -1.692 0.518 0.634
O 0.522 0.339 -1.179
C 1.321 1.343 -0.768
F 2.307 1.613 -1.608
F 1.862 1.112 0.428
F 0.545 2.420 -0.669
H 0.567 -3.632 -0.413
H -1.332 0.370 2.626
H -2.063 1.983 2.058
H -0.866 -0.866 0.057
H -2.042 1.186 -0.047

Bond lengths, start to saddle to product (Å; atoms in order): N4–C5 1.48, 2.67, 4.73; N6–H15 1.01, 1.06, 1.71; O3–H15 3.76, 1.61, 1.00